Isomers by computed energy, kcal/mol (electronic energies, gas phase; best shapes found; ±0.6 kcal/mol)

isomer,energy
CC(=O)CC(O)CC#N,0
C/C(O)=C/C(O)CC#N,10
C=C(O)CC(O)CC#N,14
C[C@@]1(O)C[C@@H](O)C=C=N1,54

isomer,energy
C/[O+]=C/Br,0
C=[O+]CBr,9
C1OC[Br+]1,30